Calculated relative energies of isomers, kcal/mol (gas phase, no zero-point energy; best shapes found; from a machine-learned potential, ±0.6 kcal/mol)

C=C1O[C@]2(C)C[C@H]1CS2 < C=C1C=CSC(C)(C)O1 < C=C(C)S/C=C\C(C)=O < C=C(O)/C=C\SC(=C)C < C=C(C)OC(=C)CC=S < CC1(C)OC2=CC(C2)S1
0.0, 8.8, 15.9, 24.4, 34.7, 72.9